Calculated reactions, lowest barriers found (gas phase, no zero-point energy; products apart; ±0.5 kcal/mol)

**NC(=O)CSCO**
1. C=O.NC(=O)CS; barrier 41.0 kcal/mol, ΔE = 19.4 kcal/mol  (loss of formaldehyde)
2. N.O=C1CSCO1; barrier 41.4 kcal/mol, ΔE = 10.9 kcal/mol  (loss of ammonia)
3. N=C(O)CSCO; barrier 49.4 kcal/mol, ΔE = 14.3 kcal/mol  ([1,3] hydrogen shift)
4. C=C(N)O.OC=S; barrier 54.3 kcal/mol, ΔE = 30.9 kcal/mol
5. N/C(O)=C\SCO; barrier 60.0 kcal/mol, ΔE = 19.8 kcal/mol  ([1,3] hydrogen shift)
6. CSCO.N=C=O; barrier 88.0 kcal/mol, ΔE = 16.2 kcal/mol  (loss of isocyanic acid)